Loss of propene: 4 computed examples (electronic energies, gas phase; products apart; closed-shell steps only; ±0.6 kcal/mol)

barrier, reaction energy in kcal/mol
CCCSC=C=O → C=CC.O=CC=S: 57, 26
CCCC(=O)/C=C(/C)F → C=CC.CC(F)C=C=O: 67, 32
C=CCC(F)([SiH2]C)C(=N)O → C/[SiH]=C(\F)C(=N)O.C=CC: 69, 47
CCCSC=C=O → C=CC.O=C=CS: 76, 25